Calculated reactions, lowest barriers found (gas phase, no zero-point energy; products apart; ±3 kJ/mol)

product, barrier, reaction energy (kJ/mol)

# CN(C)CC(N)(O)S(C)(=O)=O
CN(C)CC(N)=O.CS(=O)O	84	13
CN(C)CC([NH3+])([O-])S(C)(=O)=O	149	72  ([1,3] hydrogen shift)
CN(C)CC(=O)S(C)(=O)=O.N	185	72  (loss of ammonia)
C=S(=O)(O)C(N)(O)CN(C)C	262	191  ([1,3] hydrogen shift)


# NC(O)CB(O)O
N.O=CCB(O)O	177	46  (loss of ammonia)
C=CO.NB(O)O	209	20
NC1CB(O)O1.O	213	137  (loss of water)
N/C=C\B(O)O.O	253	51  (loss of water)
N=CCB(O)O.O	256	51  (loss of water)
N/C=C/B(O)O.O	259	58  (loss of water)
CC(N)O.O=BO	303	127
CB(O)O.NC=O	312	24
CB(O)O.N=CO	407	69


# CC(C)(C)C(N)(O)CCC#N
CC(C)(C)C(=O)CCC#N.N	164	21  (loss of ammonia)
CC(C)(C)C(=N)CCC#N.O	219	41  (loss of water)
CC(C)(C)C1(N)CCC(=N)O1	273	-26
CC(C)(C)C(=N)O.CCC#N	388	26
CC(C)C.N#CCCC(=N)O	399	38
CC(C)(C)C(N)(O)CC=C=N	401	109


# NC(O)(CCCl)OC(F)(F)F
NC(=O)CCCl.OC(F)(F)F	56	-28
N=C(O)CCCl.OC(F)(F)F	106	22
N.O=C(CCCl)OC(F)(F)F	150	10  (loss of ammonia)
C=CC(N)(O)OC(F)(F)F.Cl	261	85  (loss of hydrogen chloride)
N=C(CCCl)OC(F)(F)F.O	262	53  (loss of water)


# N#CCC(N)(O)CC(=O)O
N.N#CCC(=O)CC(=O)O	161	57  (loss of ammonia)
C=C(O)O.N#CCC(=N)O	221	165
C=C=N.N=C(O)CC(=O)O	226	163
N#CCC(=N)CC(=O)O.O	250	70  (loss of water)
N#CCC(=O)CC(N)=O.O	258	49  (loss of water)


# CC(C)(C)CC(N)(O)CCl
CC(C)(C)CC(=O)CCl.N	157	32  (loss of ammonia)
CC(C)(C)CC(=N)CCl.O	219	45  (loss of water)
CC(C)(C)/C=C(/O)CCl.N	315	84  (loss of ammonia)


# NC(O)(CB(O)O)CC(=O)O
N.O=C(O)CC(=O)CB(O)O	155	48  (loss of ammonia)
N/C(=C\C(=O)O)CB(O)O.O	221	31  (loss of water)
NC1(CB(O)O)CC(O)(O)O1	233	89
N=C(CB(O)O)CC(=O)O.O	268	52  (loss of water)
N.O=C(O)C/C(O)=C/B(O)O	274	55  (loss of ammonia)
CB(O)O.N=C(O)CC(=O)O	407	63


# CSCC(N)(O)F
CSCC(N)=O.F	93	-3  (loss of hydrogen fluoride)
CSCC(=N)O.F	159	47  (loss of hydrogen fluoride)
CSCC(=O)F.N	169	35  (loss of ammonia)
CSCC(=N)F.O	266	76  (loss of water)